Calculated reactions, lowest barriers found (electronic energies, gas phase; reactants and products apart; closed-shell steps only; machine-learned potential)

Reactant: C=CC(=C)C.CO
Product: COCC=C(C)C
Barrier: 50 ± 1 kcal/mol
Reaction energy: -13 ± 1 kcal/mol

Reactant: C=CC(=C)C.CO
Product: C=CC(C)(C)OC
Barrier: 51 ± 1 kcal/mol
Reaction energy: -14 ± 1 kcal/mol

Reactant: C=CC(=C)C.CO
Product: C=C(C)C(C)OC
Barrier: 52 ± 1 kcal/mol
Reaction energy: -16 ± 1 kcal/mol

Reactant: C=CC(=C)C.CO
Product: C/C=C(/C)CCO
Barrier: 54 ± 2 kcal/mol
Reaction energy: -24 ± 1 kcal/mol

Reactant: C=CC(=C)C.CO
Product: C=C(C)CCOC
Barrier: 55 ± 1 kcal/mol
Reaction energy: -12 ± 1 kcal/mol

Reactant: C=CC(=C)C.CO
Product: C=CC(C)COC
Barrier: 57 ± 1 kcal/mol
Reaction energy: -11 ± 1 kcal/mol

Reactant: CS.OCC1CC1
Product: CC/C=C\O.CS
Barrier: 57 ± 1 kcal/mol
Reaction energy: -10 ± 1 kcal/mol

Reactant: CS.OCC1CC1
Product: CSCC1CC1.O
Barrier: 61 ± 1 kcal/mol
Reaction energy: -11 ± 1 kcal/mol